Lowest calculated barriers found (electronic energies, gas phase; reactants and products apart; from a machine-learned potential)

# CC(=N)c1ccccc1.Cl
1. CC(N)(Cl)c1ccccc1; energy change -13.4 ± 0.7 kcal/mol; barrier 7.5 ± 0.7 kcal/mol  (addition)
2. CC(=N)C1(Cl)C=CC=CC1; energy change +18.8 ± 0.7 kcal/mol; barrier 50.5 ± 0.8 kcal/mol  (addition)
3. CC(=N)C1=CC(Cl)CC=C1; energy change +15.8 ± 0.7 kcal/mol; barrier 51.0 ± 0.8 kcal/mol  (addition)
4. CC(=N)C1=CC=CC(Cl)C1; energy change +12.7 ± 0.7 kcal/mol; barrier 51.4 ± 0.7 kcal/mol  (addition)
5. CC(=N)[C@H]1C=C[C@H](Cl)C=C1; energy change +20.0 ± 0.7 kcal/mol; barrier 51.5 ± 0.8 kcal/mol  (addition)
6. CC(=N)C1=CCC(Cl)C=C1; energy change +14.0 ± 0.7 kcal/mol; barrier 52.1 ± 0.8 kcal/mol  (addition)
7. CC(=N)[C@@H]1C=CC=C[C@H]1Cl; energy change +19.1 ± 0.7 kcal/mol; barrier 53.2 ± 0.7 kcal/mol  (addition)

# C=CCC=N.Cl
1. C=CCC(N)Cl; energy change -18.1 ± 0.4 kcal/mol; barrier 6.9 ± 0.5 kcal/mol  (addition)
2. N[C@@H]1C[C@H]1CCl; energy change -8.2 ± 0.4 kcal/mol; barrier 23.5 ± 0.4 kcal/mol
3. CC(Cl)CC=N; energy change -21.6 ± 0.4 kcal/mol; barrier 36.0 ± 0.4 kcal/mol  (addition)
4. N=CCCCCl; energy change -20.5 ± 0.4 kcal/mol; barrier 43.5 ± 0.4 kcal/mol  (addition)

# CS(=O)CC=N.Cl
1. CS(=O)CC(N)Cl; energy change -17.4 ± 0.5 kcal/mol; barrier 13.1 ± 0.5 kcal/mol  (addition)
2. C[SH]=O.N=CCCl; energy change +14.7 ± 0.5 kcal/mol; barrier 68.0 ± 0.5 kcal/mol

# Cl.N=CCOC(F)(F)F
1. NC(Cl)COC(F)(F)F; energy change -18.9 ± 0.6 kcal/mol; barrier 14.1 ± 0.7 kcal/mol  (addition)
2. N=CCCl.OC(F)(F)F; energy change -4.3 ± 0.6 kcal/mol; barrier 55.8 ± 0.7 kcal/mol
3. COC(F)(F)F.N=CCl; energy change +2.7 ± 0.6 kcal/mol; barrier 70.8 ± 0.6 kcal/mol
4. FC(F)(F)OCCNCl; energy change +10.0 ± 0.6 kcal/mol; barrier 71.9 ± 2.1 kcal/mol  (addition)
5. N=C(Cl)COC(F)(F)F.[H][H]; energy change +14.2 ± 0.6 kcal/mol; barrier 72.4 ± 0.6 kcal/mol

# CC(C)=N.Cl
1. CC(C)(N)Cl; energy change -17.2 ± 0.3 kcal/mol; barrier 5.5 ± 0.4 kcal/mol  (addition)

# CC(=N)C1CC1.Cl
1. CC(N)(Cl)C1CC1; energy change -15.4 ± 0.5 kcal/mol; barrier 4.0 ± 0.5 kcal/mol  (addition)
2. C.N=C(Cl)C1CC1; energy change +0.5 ± 0.5 kcal/mol; barrier 65.7 ± 0.5 kcal/mol